[1,5] hydrogen shift: 15 computed examples (electronic energies, gas phase; closed-shell steps only; machine-learned potential)

barrier, reaction energy in kcal/mol
C/C(S)=C(\C)C=N → CC(=S)/C(C)=C\N: 1.6 ± 0.5, -9.7 ± 0.5
NC1COC(=S)C(C=S)=C1S → NC1COC(=S)/C(=C/S)C1=S: 3.4 ± 0.8, -0.7 ± 0.8
O=CC1=C(O)CNC1 → O=C1CNC/C1=C/O: 4.1 ± 0.6, -2.1 ± 0.6
CN(S)C/C(N)=C/N=O → CN(S)CC(=N)/C=N\O: 6.9 ± 0.6, -1.6 ± 0.6
C/C=C(/C)C(C)=S → C=C/C(C)=C(/C)S: 27.0 ± 0.5, 1.4 ± 0.5
C/C(=C/C(F)=N/[SiH3])CO → CC(=C\O)/C=C(/F)N[SiH3]: 35.3 ± 0.7, 6.6 ± 0.6
C=C(SCCl)C(=O)N=C=CCl → C=C(SCCl)/C(O)=N/C#CCl: 40.1 ± 0.8, 14.5 ± 0.8
CC#C/C(OC)=C(/C)N → CC=C=C(OC)C(C)=N: 45.5 ± 0.6, -0.6 ± 0.6
C=C=C(N=N)SC → C=C=C([N-]N)[S+]=C: 56.4 ± 0.5, 43.1 ± 2.1
C=C(O)C(Cl)B(N)O → CC(=[OH+])C(Cl)[B-](=N)O: 57.5 ± 0.6, 53.5 ± 0.6
NC(=C=C=O)O/C=C/O → N=C(C#CO)O/C=C/O: 59.6 ± 0.6, 26.4 ± 0.6
C/C(S)=C(\C)C=N → C=C(S)/C(C)=C\N: 62.9 ± 0.6, 3.5 ± 0.5
C#CC1=NC(N)NNC1 → C=C=C1CN=[NH+]C(N)[N-]1: 69.9 ± 0.7, 36.9 ± 2.2
CCN=C=C=C1CCNC1 → CCNC#CC1=CCNC1: 71.0 ± 0.7, -0.8 ± 0.7
CC1=CC=CB(S)O1 → CC1=[O+]B([S-])C=CC1: 71.7 ± 0.6, 40.7 ± 0.6